Isomers, calculated energies in kcal/mol (electronic energies, gas phase; best shapes found; ±0.6 kcal/mol)

CC(C)C(=O)C#CBr  0.0
C=C(C)C(O)=C=CBr  0.3
CC(C)=C(O)C#CBr  5.6
CC(C)=C=C=C(O)Br  9.9
CC(C)=C1O/C1=C/Br  18.9

CCC(=N/C)/N=C(\C)[SiH3]  0.0
C=C/C(=N\C(C)[SiH3])NC  2.0
C/C=C(\N=C(/C)[SiH3])NC  5.8
C/C=C(/NC)N1[SiH2]C1C  10.2

C[C@H]1C[Si@@H](C)[C@@H]2C[C@H]12  0.0
C=C=C[SiH](C)CCC  19.5
C=C1C[Si]1(C)CCC  29.2

NC(=O)C1=C(S)C(=O)CO1  0.0
NC(=O)c1occ(O)c1S  3.0
N/C(O)=C1/OC=C(O)C1=S  8.8
N/C(O)=C1\OCC(=O)C1=S  11.5
N=C(O)C1=C(S)C(=O)CO1  12.3
NC(=O)C(=O)/C(S)=C1\CO1  36.8